Computed barriers and reaction energies (electronic energies, gas phase; reactants and products apart; ±0.5 kcal/mol)

CN(C)/[CH:1]=N/[CH3:2].[CH:3]#[N:4]>>CN(C)[CH:1](N=[CH2:2])[CH:3]=[NH:4]
broken C2–H5; formed C1–C3, H5–N4
ΔE = 3.8 kcal/mol   activation energy 43.7 kcal/mol

C/[N:1]=C/[N:2](C)[CH3:3].[CH:4]#[N:5]>>C[N:1](/C=[N:2]/C)/[CH:4]=[N:5]\[CH3:3]
broken N2–C3; formed N1–C4, C3–N5
ΔE = -8.1 kcal/mol   activation energy 83.2 kcal/mol

C/N=C/N(C)[CH3:1].[CH:2]#[N:3]>>C/N=C/N(C)[CH2:1][CH:2]=[NH:3]
broken C1–H4; formed C1–C2, H4–N3
ΔE = -9.2 kcal/mol   activation energy 92.3 kcal/mol


O=C/[CH:1]=N/[CH3:2].[CH:3]#[N:4]>>O=C[CH:1](N=[CH2:2])[CH:3]=[NH:4]
broken C2–H5; formed C1–C3, H5–N4
ΔE = -4.1 kcal/mol   activation energy 35.2 kcal/mol

O=C/[CH:1]=N/[CH3:2].[CH:3]#[N:4]>>O=C[CH:1](N=[CH2:2])[N:4]=[CH2:3]
broken C2–H5; formed C1–N4, H5–C3
ΔE = 2.0 kcal/mol   activation energy 41.6 kcal/mol


C/[N:2]=[CH:1]/B(O)O.[FH:3]>>C[NH:2][CH:1](B(O)O)[F:3]
broken F3–H4; formed C1–F3, N2–H4
ΔE = -8.4 kcal/mol   activation energy 14.9 kcal/mol

C/N=[CH:1]/[B:2](O)O.[FH:3]>>CN=[CH2:1].O[B:2](O)[F:3]
broken C1–B2, F3–H4; formed C1–H4, B2–F3
ΔE = -26.3 kcal/mol   activation energy 41.4 kcal/mol

OB(O)/C=N/[CH3:1].[FH:2]>>OB(O)/C=N/[CH2:1][F:2].[H:3][H:4]
broken C1–H3, F2–H4; formed C1–F2, H3–H4
ΔE = 20.6 kcal/mol   activation energy 92.8 kcal/mol